Computed reactions and barriers (gas phase, electronic energies; products apart; ±2 kJ/mol)

reactant: CC(C[SH:3])O[C:1](C)=[O:2]
product: C[C@H]1C[S:3][C@:1](C)([OH:2])O1
bonds: broken S3–H4; formed C1–S3, O2–H4
reaction energy: +24 kJ/mol
barrier: 167 kJ/mol

reactant: CC(=[O:1])[O:2][CH:3](C)[CH2:4]S
product: C/[CH:3]=[CH:4]/S.CC([OH:1])=[O:2]
bonds: broken O2–C3, C4–H5; formed O1–H5
reaction energy: +68 kJ/mol
barrier: 205 kJ/mol

reactant: CC(C[SH:3])[O:2][C:1](C)=O
product: CC(C[S:3][C:1](C)=O)[OH:2]
bonds: broken C1–O2, S3–H4; formed C1–S3, O2–H4
reaction energy: +15 kJ/mol
barrier: 208 kJ/mol

reactant: CC(=[O:1])[O:2][CH:3](CS)[CH3:4]
product: CC([OH:1])=[O:2].SC[CH:3]=[CH2:4]
bonds: broken O2–C3, C4–H5; formed O1–H5
reaction energy: +76 kJ/mol
barrier: 212 kJ/mol

reactant: CC(CS)OC([CH3:1])=[O:2]
product: CC(CS)OC(=[CH2:1])[OH:2]
bonds: broken C1–H3; formed O2–H3
reaction energy: +110 kJ/mol
barrier: 310 kJ/mol

reactant: CC(=O)O[CH:1](C)[CH2:2][SH:3]
product: CC(=O)O[CH2:1]C.[CH2:2]=[S:3]
bonds: broken C1–C2, S3–H4; formed C1–H4
reaction energy: +121 kJ/mol
barrier: 371 kJ/mol